Calculated reaction energies (gas phase, electronic energies; products apart; closed-shell steps only)

N#CCC(=O)C(=S)C/C=N\O

| product | reaction energy (kcal/mol) | kind |
|---|---|---|
| N#CCC(=O)C1(S)CC=NO1 | -9.0 ± 0.8 |  |
| N#CCC(=O)C([S-])CC=[N+]=O | 40.3 ± 2.1 | [1,5] hydrogen shift |
| N#CCC(=O)/C([S-])=C\C=N/[OH2+] | 41.1 ± 0.8 |  |
| N#CCC(=O)/C(S)=C/C=N\O | -5.1 ± 0.8 | [1,3] hydrogen shift |
| N#CCC(=O)C(=S)C[C]NO | 39.1 ± 0.8 | [1,2] hydrogen shift |

CC/C(=[O+]/C)C1[BH2-]C1

| product | reaction energy (kcal/mol) | kind |
|---|---|---|
| C.CCC(=O)C1BC1 | 8.7 ± 0.6 | loss of methane |